[1,5] shift of a group, calculated reaction energy and barrier (electronic energies, gas phase; closed-shell steps only)

(reaction energy, barrier; kJ/mol)
[BH3-]C(C=[N+](C)C)S(C)=O | [BH3-]C(/C=N\C)[S+](C)OC | 78 ± 3 | 333 ± 3
CC#CC1=[NH+]C=CC1C(C)(C)C | CC#CC1=CC(C(C)(C)C)C=[NH+]1 | 17 ± 4 | 131 ± 4
C/C(N=O)=C1/CS1 | CC1=NOCC1=S | -142 ± 2 | 56 ± 2
C#CCOC1=C(N=S)C1C | C#CCOC1=CC/1=N\SC | -55 ± 9 | 244 ± 9
C/N=N\C=N/[C@H]1CC[C@@H](N)O1 | CN1/N=C\N=C\CCC(N)O1 | 97 ± 3 | 254 ± 4
C=C(O)/C(O)=C\SC | CC/C(O)=C(/O)C=S | -66 ± 2 | 243 ± 2
C#C/C(F)=C(\CO)CC1=NC1 | C=C(CC1=NC1)C(F)=C=CO | -13 ± 3 | 271 ± 3
O=C=C=C1OC1F | O=C1C#COC1F | 195 ± 2 | 240 ± 2
C=NC(C)=C=C(C)O | CC/N=C(/C)C#CO | 28 ± 2 | 316 ± 2
CC#CC(=C=C(C)OC)C=S | CC#CC(C#CC)=CSOC | 49 ± 3 | 297 ± 9
CC#CC1=[NH+]C=CC1C(C)(C)C | CC#CC1(C(C)(C)C)C=CC=[NH+]1 | 19 ± 4 | 105 ± 4
CCC(=O)SC(F)=C=C=O | CCC(=O)OC#CC(F)=S | 52 ± 3 | 168 ± 3